Calculated reaction path (electronic energies, gas phase; from a machine-learned potential, ±4 kJ/mol)

O=C(O)Cc1cc(=O)c2ccccc2o1 → Cc1cc(=O)c2ccccc2o1.O=C=O (loss of carbon dioxide)

Start (Å)
O 2.30 -0.88 -2.03
C 1.36 -0.64 -1.28
C -0.01 -0.50 -1.74
C -1.02 -0.22 -0.88
O -0.85 -0.07 0.44
C 0.41 -0.17 0.96
C 0.52 0.02 2.34
C 1.77 -0.09 2.92
C 2.90 -0.37 2.15
C 2.77 -0.55 0.79
C 1.52 -0.45 0.17
C -2.45 -0.05 -1.29
C -2.83 1.43 -1.29
O -2.78 2.12 -0.32
O -3.24 1.93 -2.48
H -0.22 -0.62 -2.79
H -0.37 0.24 2.91
H 1.87 0.06 3.99
H 3.87 -0.44 2.62
H 3.63 -0.77 0.16
H -3.09 -0.54 -0.55
H -2.60 -0.52 -2.25
H -3.21 1.25 -3.16

Saddle point (Å), 284 kJ/mol above the start
O 2.28 -0.80 -2.10
C 1.33 -0.60 -1.36
C -0.04 -0.48 -1.82
C -1.06 -0.26 -0.96
O -0.90 -0.15 0.37
C 0.36 -0.24 0.90
C 0.46 -0.11 2.28
C 1.71 -0.20 2.87
C 2.85 -0.42 2.09
C 2.73 -0.55 0.72
C 1.48 -0.46 0.10
C -2.47 -0.07 -1.35
C -2.74 1.92 -1.22
O -2.53 2.35 -0.16
O -3.08 2.14 -2.41
H -0.24 -0.56 -2.88
H -0.43 0.06 2.86
H 1.80 -0.10 3.94
H 3.82 -0.49 2.56
H 3.59 -0.72 0.08
H -3.17 -0.35 -0.57
H -2.69 -0.67 -2.24
H -2.84 0.92 -2.31

Product (Å), -77 kJ/mol from the start
O 2.24 -1.13 -2.22
C 1.26 -0.88 -1.53
C -0.11 -1.01 -2.00
C -1.16 -0.71 -1.22
O -1.03 -0.27 0.06
C 0.22 -0.15 0.60
C 0.28 0.27 1.93
C 1.52 0.41 2.52
C 2.69 0.14 1.81
C 2.62 -0.28 0.50
C 1.37 -0.43 -0.13
C -2.59 -0.82 -1.61
C -2.02 2.66 0.19
O -1.73 2.79 1.31
O -2.30 2.53 -0.92
H -0.27 -1.36 -3.00
H -0.63 0.48 2.46
H 1.58 0.73 3.55
H 3.65 0.25 2.29
H 3.50 -0.50 -0.09
H -3.12 -1.48 -0.92
H -2.67 -1.22 -2.62
H -3.06 0.16 -1.58

Changing bonds at start, saddle and product (Å; atoms numbered as listed): C12–C13 1.53, 2.01, 3.96; O15–H23 0.96, 1.24, 2.57; C12–H23 2.40, 1.43, 1.09


N=C(COC(F)(F)F)c1ccncc1 → COC(F)(F)F.N#Cc1ccncc1

Start (Å)
C 0.47 1.13 0.47
C -0.28 0.55 1.64
N 1.23 2.15 0.57
C 0.28 0.51 -0.87
C 1.09 0.89 -1.94
C 0.88 0.31 -3.18
N -0.05 -0.62 -3.42
C -0.83 -0.97 -2.40
C -0.70 -0.45 -1.11
O 0.14 -0.82 1.79
C -0.61 -1.54 2.63
F -0.63 -1.04 3.87
F -0.12 -2.76 2.68
F -1.89 -1.62 2.23
H -1.35 0.59 1.47
H -0.04 1.10 2.54
H 1.28 2.47 1.53
H 1.86 1.63 -1.79
H 1.50 0.58 -4.02
H -1.58 -1.72 -2.61
H -1.36 -0.81 -0.34

Saddle point (Å), 433 kJ/mol above the start
C 0.68 1.38 0.19
C -0.52 0.58 1.72
N 1.38 2.29 0.61
C 0.40 0.60 -1.02
C 1.21 0.90 -2.11
C 0.99 0.22 -3.30
N 0.05 -0.71 -3.46
C -0.72 -0.99 -2.40
C -0.58 -0.37 -1.16
O -0.05 -0.75 1.85
C -0.61 -1.46 2.85
F -0.37 -0.93 4.05
F -0.11 -2.68 2.82
F -1.94 -1.55 2.73
H -1.54 0.64 1.35
H -0.44 1.12 2.68
H 0.58 1.60 1.44
H 1.98 1.65 -2.03
H 1.60 0.43 -4.17
H -1.47 -1.75 -2.54
H -1.23 -0.66 -0.34

Product (Å), 8 kJ/mol from the start
C 1.18 1.52 -0.32
C -1.16 1.16 2.72
N 1.22 2.32 0.52
C 1.10 0.54 -1.36
C 1.72 0.75 -2.58
C 1.60 -0.23 -3.56
N 0.92 -1.37 -3.38
C 0.33 -1.56 -2.20
C 0.39 -0.64 -1.15
O -0.92 -0.07 2.01
C -1.69 -1.09 2.41
F -1.50 -1.42 3.69
F -1.37 -2.15 1.66
F -2.99 -0.85 2.26
H -2.17 1.50 2.54
H -0.98 1.02 3.78
H -0.44 1.86 2.30
H 2.28 1.66 -2.78
H 2.07 -0.10 -4.52
H -0.21 -2.48 -2.08
H -0.10 -0.84 -0.21

Bond lengths, start to saddle to product (Å; atoms in order): C1–C2 1.51, 2.10, 3.84; N3–H17 1.02, 1.34, 2.48; C2–H17 2.47, 1.52, 1.08


Cc1ccc(CC(=N)CCl)cc1 → C=C1C=CC(C)=CC1.N#CCCl

Start (Å)
C 2.38 0.90 -0.26
C 1.79 -0.49 -0.10
N 1.74 2.00 -0.23
C 3.87 0.97 -0.43
Cl 4.36 0.20 -1.97
C 0.29 -0.50 0.04
C -0.53 -0.48 -1.09
C -1.91 -0.44 -0.96
C -2.52 -0.41 0.30
C -4.01 -0.40 0.43
C -1.69 -0.43 1.42
C -0.31 -0.47 1.30
H 2.25 -0.95 0.77
H 2.10 -1.08 -0.96
H 0.75 1.83 -0.09
H 4.39 0.44 0.36
H 4.18 2.01 -0.47
H -0.08 -0.49 -2.07
H -2.53 -0.42 -1.85
H -4.43 -1.40 0.28
H -4.46 0.26 -0.30
H -4.31 -0.06 1.42
H -2.14 -0.40 2.41
H 0.31 -0.47 2.18

Saddle point (Å), 258 kJ/mol above the start
C 2.24 1.18 0.10
C 1.87 -0.79 0.16
N 1.51 1.93 0.69
C 3.50 1.27 -0.69
Cl 3.22 0.85 -2.40
C 0.48 -0.77 0.17
C -0.29 -1.02 -1.01
C -1.63 -0.82 -1.01
C -2.35 -0.35 0.15
C -3.84 -0.23 0.08
C -1.64 -0.04 1.26
C -0.18 -0.12 1.29
H 2.39 -0.90 1.11
H 2.38 -1.20 -0.70
H 0.30 0.97 1.14
H 4.24 0.58 -0.31
H 3.88 2.29 -0.66
H 0.22 -1.39 -1.89
H -2.20 -1.04 -1.91
H -4.30 -1.19 -0.15
H -4.14 0.47 -0.71
H -4.25 0.13 1.02
H -2.16 0.30 2.15
H 0.24 -0.37 2.27

Product (Å), 166 kJ/mol from the start
C 2.15 2.33 -0.35
C 1.91 -1.20 0.47
N 1.36 2.88 0.29
C 3.16 1.65 -1.14
Cl 2.52 1.17 -2.73
C 0.64 -0.77 0.35
C -0.08 -0.89 -0.91
C -1.42 -0.77 -0.96
C -2.22 -0.52 0.24
C -3.71 -0.58 0.11
C -1.59 -0.24 1.40
C -0.10 -0.13 1.50
H 2.44 -1.16 1.41
H 2.43 -1.62 -0.38
H 0.15 0.94 1.51
H 3.48 0.75 -0.62
H 4.01 2.30 -1.30
H 0.49 -1.14 -1.80
H -1.94 -0.90 -1.90
H -4.02 -1.57 -0.22
H -4.07 0.14 -0.62
H -4.19 -0.38 1.07
H -2.17 -0.04 2.29
H 0.26 -0.53 2.45

Changing bonds at start, saddle and product (Å; atoms numbered as listed): C1–C2 1.52, 2.01, 3.63; N3–H15 1.02, 1.61, 2.59; C12–H15 2.88, 1.20, 1.10